Isomers by computed energy, kcal/mol (gas phase, electronic energies; best shapes found; machine-learned potential, ±0.5 kcal/mol)

| isomer | energy |
|---|---|
| O=C[C@@H]1CC[C@@H]1CCl | 0.0 |
| O/C=C\C/C=C/CCl | 5.1 |
| C=CC(/C=C\O)CCl | 7.0 |
| O/C=C1/CCC1CCl | 7.6 |

| isomer | energy |
|---|---|
| C/C(=N/N)C(=O)Cl | 0.0 |
| C=C(NN)C(=O)Cl | 10.7 |
| C=C1NNC1(O)Cl | 35.1 |
| NNC1=C(Cl)OC1 | 52.4 |